Computed reactions and barriers (gas phase, no zero-point energy; reactants and products apart)

reactant: CC/[CH:4]=[N:3]/[CH:2](C)C(F)=[CH2:1]
product: C/[CH:2]=C(/F)[CH3:1].CC[C:4]#[N:3]
bonds: broken C2–N3, C4–H5; formed C1–H5
barrier: 2.01 ± 0.03 eV
reaction energy: -0.07 ± 0.03 eV

reactant: C=C(F)[CH:1](C)/[N:2]=C/CC
product: C=C(F)[C-:1](C)/[NH+:2]=C/CC
bonds: broken C1–H3; formed N2–H3
barrier: 3.12 ± 0.03 eV
reaction energy: 1.00 ± 0.03 eV

reactant: CC/C=N/C(C)[C:2](=[CH2:1])[F:3]
product: CC/C=N/C(C)[C:2]#[CH:1].[FH:3]
bonds: broken C1–H4, C2–F3; formed F3–H4
barrier: 3.26 ± 0.03 eV
reaction energy: 1.23 ± 0.03 eV

reactant: C=[C:1]([F:2])[CH:3](C)/N=C/CC
product: C=[C:1]=[C:3](C)/N=C/CC.[FH:2]
bonds: broken C1–F2, C3–H4; formed F2–H4
barrier: 3.39 ± 0.03 eV
reaction energy: 1.09 ± 0.03 eV

reactant: CC/[CH:5]=N/[CH:3]([C:2](F)=[CH2:1])[CH3:4]
product: CC[C@H:5]1N=[CH:3][C@@:2](F)([CH3:4])[CH2:1]1
bonds: broken C3–C4; formed C1–C5, C2–C4
barrier: 4.55 ± 0.09 eV
reaction energy: -0.83 ± 0.03 eV


reactant: N/[CH:3]=[C:4](/Cl)Br.[SiH3]C/[CH:1]=C/[SH:2]
product: N[CH2:3][C@@:4](Cl)(Br)[C@H:1](C=[S:2])C[SiH3]
bonds: broken S2–H5; formed C1–C4, H5–C3
barrier: 1.35 ± 0.03 eV
reaction energy: -1.01 ± 0.03 eV

reactant: N/[CH:3]=[C:4](/Cl)Br.[SiH3][CH2:1]/C=[CH:2]/S
product: N[C@H:3]([C@H:2](S)/C=[CH:1]\[SiH3])[C@@H:4](Cl)Br
bonds: broken C1–H5; formed C2–C3, H5–C4
barrier: 1.43 ± 0.03 eV
reaction energy: -0.93 ± 0.03 eV

reactant: N/[CH:3]=[C:4](/Cl)Br.[SiH3]C/[CH:1]=C/[SH:2]
product: N[CH2:3][C@:4](Cl)(Br)[C@H:1](C=[S:2])C[SiH3]
bonds: broken S2–H5; formed C1–C4, H5–C3
barrier: 1.44 ± 0.03 eV
reaction energy: -0.93 ± 0.03 eV

reactant: Cl/[C:4](Br)=C/[NH2:3].[SiH3]C/[CH:1]=[CH:2]/S
product: [SiH3]C[CH2:1][C@H:2](S)[C@@:4](Cl)(Br)C=[NH:3]
bonds: broken N3–H5; formed C1–H5, C2–C4
barrier: 1.58 ± 0.03 eV
reaction energy: -0.99 ± 0.03 eV

reactant: N/[CH:2]=[C:3](/Cl)Br.S/C=C/C[SiH3:1]
product: N[CH2:2][C:3](Cl)(Br)[SiH2:1]C/C=C/S
bonds: broken Si1–H4; formed Si1–C3, H4–C2
barrier: 1.92 ± 0.03 eV
reaction energy: -1.28 ± 0.03 eV

reactant: Cl/C(Br)=C/[NH2:3].[SiH3]C/[CH:1]=[CH:2]/S
product: [SiH3]C[CH:1]([CH2:2]S)[NH:3]/C=C(/Cl)Br
bonds: broken N3–H4; formed C1–N3, C2–H4
barrier: 2.43 ± 0.03 eV
reaction energy: -0.79 ± 0.03 eV